Easiest reactions found, calculated (electronic energies, gas phase; products apart; closed-shell steps only; from a machine-learned potential)

reaction, barrier, reaction energy (kcal/mol)
CC(C)(C)c1ccc(CF)[nH]1 >> CC(C)(C)C1C=CC(CF)=N1  48.2 ± 0.8  14.5 ± 0.8
CC(C)(C)c1ccc(CF)[nH]1 >> CC(C)(C)C1=NC(CF)C=C1  49.8 ± 0.8  12.3 ± 0.8
CC(C)(C)c1ccc(CF)[nH]1 >> CC(C)(C)C1C=C/C(=C/F)N1  88.8 ± 0.8  20.9 ± 0.8
CC(C)(C)c1ccc(CF)[nH]1 >> CC(C)(C)/C(N)=C/C=C=CF  100.2 ± 0.8  46.7 ± 0.8
CC(C)(C)c1ccc(CF)[nH]1 >> CC(C)Cc1ccc(CF)[nH]1  134.6 ± 0.8  1.2 ± 0.8
CS(=O)c1ccc(CC(=O)O)[nH]1 >> C[S+](O)[c-]1ccc(CC(=O)O)n1  23.9 ± 0.8  21.7 ± 0.8
CS(=O)c1ccc(CC(=O)O)[nH]1 >> Cc1ccc(S(C)=O)[nH]1.O=C=O  75.8 ± 0.8  -5.8 ± 0.8
CS(=O)c1ccc(CC(=O)O)[nH]1 >> CS[C@@]12NC(CC(=O)O)=C[C@@H]1O2  121.2 ± 0.8  17.1 ± 0.8
OCc1ccc(-c2ccc(Cl)cc2)[nH]1 >> OCC1=NC(c2ccc(Cl)cc2)C=C1  51.8 ± 1.0  16.5 ± 1.0
OCc1ccc(-c2ccc(Cl)cc2)[nH]1 >> C=O.Clc1ccc(-c2ccc[nH]2)cc1  75.2 ± 1.0  21.6 ± 1.0
O=C(O)Cc1ccc(OC(F)(F)F)[nH]1 >> OC1(O)CC2=CC=C(OC(F)(F)F)N21  60.5 ± 1.0  43.1 ± 1.0
O=C(O)Cc1ccc(OC(F)(F)F)[nH]1 >> OC(O)=Cc1ccc(OC(F)(F)F)[nH]1  75.1 ± 1.0  21.5 ± 1.0
O=C(O)Cc1ccc(OC(F)(F)F)[nH]1 >> Cc1ccc(OC(F)(F)F)[nH]1.O=C=O  78.3 ± 1.0  -4.6 ± 1.0
Oc1ccc[nH]1 >> OC1=NCC=C1  44.2 ± 0.4  1.6 ± 0.4
Oc1ccc[nH]1 >> OC1C=CC=N1  50.3 ± 0.4  16.4 ± 0.4
Oc1ccc[nH]1 >> O=C1CC=CN1  64.0 ± 0.4  -7.7 ± 0.4
Oc1ccc[nH]1 >> [O-]C1=CC=C[NH2+]1  64.3 ± 0.4  27.9 ± 0.4
Oc1ccc[nH]1 >> [OH2+][c-]1cccn1  69.7 ± 0.4  63.8 ± 0.4
Oc1ccc[nH]1 >> [OH2+]c1ccc[n-]1  69.7 ± 0.4  63.7 ± 0.4
CC#Cc1ccc(C=O)[nH]1 >> C=C=C=C1CC=C(C=O)N1  78.4 ± 0.7  35.7 ± 0.7
O=Cc1ccc(B(O)O)[nH]1 >> O/C=C1/C=CC(B(O)O)=N1  31.6 ± 0.7  20.1 ± 0.7
O=Cc1ccc(B(O)O)[nH]1 >> O=CC1C=CC(B(O)O)=N1  59.8 ± 0.7  25.9 ± 0.7
O=Cc1ccc(B(O)O)[nH]1 >> O=C=C1C=CC(B(O)O)N1  95.2 ± 0.7  48.5 ± 0.7
OCCc1ccc(-c2cccs2)[nH]1 >> OCCC1C=CC(c2cccs2)=N1  51.4 ± 0.9  15.5 ± 0.9
OCCc1ccc(-c2cccs2)[nH]1 >> C1=C(c2cccs2)NC2(C1)CCO2  66.8 ± 0.9  27.0 ± 0.9
N#Cc1ccc(CCl)[nH]1 >> N#CC1=NC(CCl)C=C1  52.7 ± 0.6  18.9 ± 0.6
N#Cc1ccc(CCl)[nH]1 >> N#CC1C=CC(CCl)=N1  53.4 ± 0.6  19.8 ± 0.6
N#Cc1ccc(CCl)[nH]1 >> N#CC(=N)C=C=CCCl  113.0 ± 0.6  48.2 ± 0.6
CC(=O)Nc1ccc(CO)[nH]1 >> C=O.CC(=O)Nc1ccc[nH]1  73.2 ± 0.8  21.1 ± 0.8
CC(=O)Nc1ccc(CO)[nH]1 >> CC(=O)/N=C1/CC=C(CO)N1  73.3 ± 0.8  10.6 ± 0.8
CC(=O)Nc1ccc(CO)[nH]1 >> C/C([O-])=N/C1=CC=C(CO)[NH2+]1  75.8 ± 0.8  49.4 ± 0.8
CC(=O)Nc1ccc(CO)[nH]1 >> C.O=C=Nc1ccc(CO)[nH]1  88.6 ± 0.8  18.7 ± 0.8